Computed reactions, easiest found (electronic energies, gas phase; reactants and products apart; closed-shell steps only; machine-learned potential)

Reactions of CC(C)(O)CF.[O+]#C[B-]1=CCC1

| product | barrier (kJ/mol) | reaction energy (kJ/mol) |
|---|---|---|
| CC(C)(CF)/[O+]=C(/O)[B-]1=CCC1 | 182 ± 4 | 14 ± 4 |

Reactions of O=C=C(O)NO.S[C@@H]1CN[C@@H]1Br

| product | barrier (kJ/mol) | reaction energy (kJ/mol) |
|---|---|---|
| O=[C-]C(O)(NO)[NH+]1CC(S)C1Br | 110 ± 4 | 83 ± 4 |

Reactions of CC(C)=C(Br)C(C)F

| product | barrier (kJ/mol) | reaction energy (kJ/mol) |
|---|---|---|
| C=C(C)/C(Br)=C/C.F | 234 ± 3 | 50 ± 2 |
| Br.CC(C)=C=C(C)F | 282 ± 2 | 129 ± 2 |
| C.C=C(C)/C(Br)=C/F | 352 ± 2 | 96 ± 2 |

Reactions of N1=C2NOC2O1.OC(=S)Br

| product | barrier (kJ/mol) | reaction energy (kJ/mol) |
|---|---|---|
| O=C(Br)S[C@]12NO[C@H]1ON2 | -29 ± 3 | -259 ± 3 |
| N1=C2NOC2O1.O=C(S)Br | 30 ± 3 | -37 ± 3 |

Reactions of NCCOC1CCC1

| product | barrier (kJ/mol) | reaction energy (kJ/mol) |
|---|---|---|
| C=COC1CCC1.N | 306 ± 3 | 48 ± 2 |
| CC/C=C/OCCN | 329 ± 9 | -18 ± 2 |
| C=N.COC1CCC1 | 342 ± 9 | 104 ± 2 |
| C=C(CC)OCCN | 355 ± 9 | -39 ± 2 |
| CCC[CH-]/[O+]=C\CN | 355 ± 2 | 182 ± 2 |
| NCCOCC1CC1 | 387 ± 2 | 20 ± 2 |

Reactions of C=C([C@@H](C)OCO)[Si@H](C)BC

| product | barrier (kJ/mol) | reaction energy (kJ/mol) |
|---|---|---|
| C=C([C@@H](C)O)[Si@H](C)BC.C=O | 198 ± 3 | 69 ± 3 |
| CB[Si@@H](C)[C@@]1(C)OCO[C@@H]1C | 219 ± 3 | -35 ± 3 |
| CB[Si@@H](C)[C@@H]1COCO[C@@H]1C | 268 ± 3 | -45 ± 3 |